Calculated reactions (gas phase, electronic energies; reactants and products apart; closed-shell steps only)

reactant: CCC#CC1=N[NH:1][O:2]C1
product: CCC#C[C-](C[OH:2])[N+]#[N:1]
bonds: broken N1–O2, N1–H3; formed O2–H3
barrier: 31 ± 1 kcal/mol
reaction energy: -18 ± 1 kcal/mol

reactant: CCC#C[C:1]1=N[NH:2][O:3][CH2:4]1
product: CCC#C[C:1]N=[NH:2].[O:3]=[CH2:4]
bonds: broken C1–C4, N2–O3
barrier: 31 ± 1 kcal/mol
reaction energy: +24 ± 1 kcal/mol

reactant: CCC#C[C:1]1=N[NH:2][O:3][CH2:4]1
product: CCC#C[CH:1](N=[NH:2])[CH:4]=[O:3]
bonds: broken N2–O3, C4–H5; formed C1–H5
barrier: 43 ± 1 kcal/mol
reaction energy: -15 ± 1 kcal/mol

reactant: CCC#CC1=[N:1][NH:2]OC1
product: CCC#C[C-]1CO[N:2]=[NH+:1]1
bonds: broken N2–H3; formed N1–H3
barrier: 57 ± 1 kcal/mol
reaction energy: +19 ± 1 kcal/mol

reactant: CCC#CC1=NN[O:1][CH2:2]1
product: CCC#CC(/N=[NH+]/[O-:1])=[CH2:2]
bonds: broken O1–C2
barrier: 63 ± 2 kcal/mol
reaction energy: +8 ± 1 kcal/mol

* * *

reactant: C[C@H](Cl)[C@@:1](CN)([CH3:2])[O:3]C#[C:4]O
product: CC(Cl)[C:1](CN)=[CH2:2].O[CH:4]=C=[O:3]
bonds: broken C1–O3, C2–H5; formed C4–H5
barrier: 32 ± 1 kcal/mol
reaction energy: -10 ± 1 kcal/mol

reactant: C[C@H](Cl)[C@](C)(C[NH2:1])O[C:2]#[C:3]O
product: C[C@H](Cl)[C@]1(C)C[NH:1]/[C:2](=[CH:3]\O)O1
bonds: broken N1–H4; formed N1–C2, C3–H4
barrier: 59 ± 2 kcal/mol
reaction energy: -52 ± 1 kcal/mol

* * *

reactant: CC(=[CH2:1])[O:2][C:3](F)(C=O)C(C)=[CH2:4]
product: CC([CH2:1][CH2:4]/C(C)=[C:3](/F)C=O)=[O:2]
bonds: broken O2–C3; formed C1–C4
barrier: 31 ± 1 kcal/mol
reaction energy: -23 ± 1 kcal/mol

reactant: C=C(C)[C:3](F)(C=[O:4])[O:2]C(C)=[CH2:1]
product: C=C(C)/[C:3](F)=C\[O:4][CH2:1]C(C)=[O:2]
bonds: broken O2–C3; formed C1–O4
barrier: 41 ± 2 kcal/mol
reaction energy: 0 ± 1 kcal/mol

reactant: CC(OC(F)(C=O)[C:2](C)=[CH2:3])=[CH2:1]
product: CC1=[CH:1][C:2](C)([CH3:3])C(F)(C=O)O1
bonds: broken C1–H4; formed C1–C2, C3–H4
barrier: 90 ± 1 kcal/mol
reaction energy: -25 ± 1 kcal/mol

* * *

reactant: O=[C:3]=[C:2]=C(C=[S:4])S[CH3:1]
product: [O-][c:3]1[cH:2]c([S+]=[CH2:1])c[s:4]1
bonds: broken C1–H5; formed C2–H5, C3–S4
barrier: 33 ± 1 kcal/mol
reaction energy: -2 ± 2 kcal/mol

reactant: O=[C:4]=C=[C:3](C=S)[S:2][CH3:1]
product: O=[CH:4]C#[C:3]C=S.[CH2:1]=[S:2]
bonds: broken C1–H5, S2–C3; formed C4–H5
barrier: 56 ± 1 kcal/mol
reaction energy: +40 ± 1 kcal/mol

reactant: O=[C:4]=[C:3]=C(C=[S:5])[S:2][CH3:1]
product: [O-][C:4]1=[C:3]([CH3:1])C(=[S:2])C=[S+:5]1
bonds: broken C1–S2; formed C1–C3, C4–S5
barrier: 58 ± 1 kcal/mol
reaction energy: -22 ± 2 kcal/mol

reactant: CSC(C=[S:4])=[C:1]=[C:2]=[O:3]
product: CSC1=C[S:4][C:2][C:1]1=[O:3]
bonds: broken C2–O3; formed C1–O3, C2–S4
barrier: 63 ± 1 kcal/mol
reaction energy: +21 ± 1 kcal/mol

reactant: O=C=[C:3]=C([S:2][CH3:1])[CH:4]=[S:5]
product: O=C=[C:3]1C(=[S:2])[CH:4]1[S:5][CH3:1]
bonds: broken C1–S2; formed C1–S5, C3–C4
barrier: 66 ± 2 kcal/mol
reaction energy: +12 ± 1 kcal/mol

* * *

reactant: CP(C=S)[CH:2]=[CH2:1].SC1C(=[NH:3])[NH:4]1
product: CP(C=S)[CH2:2][CH2:1][NH:3]C1=[N:4]C1S
bonds: broken N4–H5; formed C1–N3, C2–H5
barrier: 30 ± 1 kcal/mol
reaction energy: -27 ± 1 kcal/mol

reactant: CP(C=S)[CH:2]=[CH2:1].SC1C(=[NH:3])[NH:4]1
product: CP(C=S)[C@@H:2]([CH3:1])[NH:3]C1=[N:4][C@H]1S
bonds: broken N4–H5; formed C1–H5, C2–N3
barrier: 31 ± 1 kcal/mol
reaction energy: -27 ± 1 kcal/mol

reactant: CP(C=S)[CH:2]=[CH2:1].SC1C(=[NH:3])[NH:4]1
product: CP(C=S)[C@H:2]([CH3:1])[NH:3]C1=[N:4][C@H]1S
bonds: broken N4–H5; formed C1–H5, C2–N3
barrier: 33 ± 1 kcal/mol
reaction energy: -28 ± 1 kcal/mol

reactant: CP(C=S)[CH:2]=[CH2:1].SC1NC1=[NH:3]
product: CP(C=S)[CH2:2][CH2:1]/[N:3]=C1/NC1S
bonds: broken N3–H4; formed C1–N3, C2–H4
barrier: 48 ± 1 kcal/mol
reaction energy: -24 ± 1 kcal/mol

* * *

reactant: C=CN(C)[C:1]1([OH:2])C[CH2:3]1
product: C=CN(C)[C:1](C[CH3:3])=[O:2]
bonds: broken C1–C3, O2–H4; formed C3–H4
barrier: 49 ± 1 kcal/mol
reaction energy: -35 ± 1 kcal/mol

reactant: C[N:2](C=[CH2:1])[C:3]1([OH:4])CC1
product: C/[N:2]=C\[CH3:1].C1C[C:3]1=[O:4]
bonds: broken N2–C3, O4–H5; formed C1–H5
barrier: 53 ± 1 kcal/mol
reaction energy: +26 ± 1 kcal/mol

reactant: C[N:2](C=[CH2:1])[C:3]1(O)[CH2:4][CH2:5]1
product: C/[N:2]=C/[CH2:1][CH2:4][C:3](O)=[CH2:5]
bonds: broken N2–C3, C4–C5; formed C1–C4
barrier: 58 ± 1 kcal/mol
reaction energy: -15 ± 1 kcal/mol

reactant: C[N:2](C=[CH2:1])[C:3]1(O)C[CH2:4]1
product: C/[N:2]=C\[CH3:1].O[C:3]1=[CH:4]C1
bonds: broken N2–C3, C4–H5; formed C1–H5
barrier: 83 ± 1 kcal/mol
reaction energy: +49 ± 1 kcal/mol

* * *

reactant: C=C1C[C@@]1(Cl)[C@H:1](/N=N\[CH3:3])[NH2:2]
product: C=C1CC1(Cl)/[CH:1]=N/N=[CH2:3].[NH3:2]
bonds: broken C1–N2, C3–H4; formed N2–H4
barrier: 39 ± 1 kcal/mol
reaction energy: +2 ± 1 kcal/mol

reactant: C=C1C[C@@]1(Cl)[C@@H:1]([NH2:2])/[N:3]=N\C
product: C=C1CC1(Cl)[CH:1]=[NH:2].CN=[NH:3]
bonds: broken C1–N3, N2–H4; formed N3–H4
barrier: 47 ± 1 kcal/mol
reaction energy: +11 ± 1 kcal/mol

reactant: C/[N:4]=[N:3]\[C@H](N)[C@@]1(Cl)C(=[CH2:1])[CH2:2]1
product: C[N:4]1[CH2:1]C2=[CH:2][C@@]2(Cl)[C@@H](N)[NH:3]1
bonds: broken C2–H5; formed C1–N4, N3–H5
barrier: 51 ± 1 kcal/mol
reaction energy: +3 ± 1 kcal/mol

reactant: C=C1C[C@@:1]1(Cl)[C@@H:2](N)/N=N\[CH3:3]
product: C=C1C[CH:1]1Cl.N/[CH:2]=N/N=[CH2:3]
bonds: broken C1–C2, C3–H4; formed C1–H4
barrier: 60 ± 1 kcal/mol
reaction energy: +1 ± 1 kcal/mol

reactant: C/N=N\[C@@H:3]([C@:2]1(Cl)CC1=[CH2:1])[NH2:4]
product: C/N=N\[CH:3]=[NH:4].Cl[C:2]1=C([CH3:1])C1
bonds: broken C2–C3, N4–H5; formed C1–H5
barrier: 61 ± 1 kcal/mol
reaction energy: +34 ± 1 kcal/mol

reactant: C=C1[CH2:1][C@:2]1([C@@H](N)/N=N\C)[Cl:3]
product: C=C1[CH:1]=[C:2]1C(N)/N=N\C.[ClH:3]
bonds: broken C1–H4, C2–Cl3; formed Cl3–H4
barrier: 68 ± 1 kcal/mol
reaction energy: +35 ± 1 kcal/mol

* * *

reactant: C=[C:3]1C(=[CH2:1])[NH:2]1
product: C=[C:3]1C(=[NH:2])[CH2:1]1
bonds: broken N2–C3; formed C1–C3
barrier: 51 ± 2 kcal/mol
reaction energy: -4 ± 1 kcal/mol

reactant: C=[C:1]1N[C:2]1=C
product: C=[C:1]=[NH+][C-:2]=C
bonds: broken C1–C2
barrier: 56 ± 1 kcal/mol
reaction energy: +37 ± 1 kcal/mol

reactant: C=[C:1]1[NH:2][C:3]1=C
product: C=[CH:1][N:2]=[C:3]=C
bonds: broken C1–C3, N2–H4; formed C1–H4
barrier: 65 ± 1 kcal/mol
reaction energy: -22 ± 1 kcal/mol

reactant: N1C(=[CH2:1])C1=[CH2:2]
product: N1C2=C1[CH2:2][CH2:1]2
bonds: formed C1–C2
barrier: 101 ± 2 kcal/mol
reaction energy: +63 ± 1 kcal/mol

* * *

reactant: C1NSC1O[NH2:3].ONC/[CH:1]=[CH:2]/Br
product: ONC[C@@H:1]([CH2:2]Br)[NH:3]O[C@@H]1CNS1
bonds: broken N3–H4; formed C1–N3, C2–H4
barrier: 52 ± 1 kcal/mol
reaction energy: -24 ± 1 kcal/mol

* * *

reactant: C1C2=C1N([OH:3])C2.[BH2-]1C[S+]1[CH:1]=[O:2]
product: [BH2-]1C[S+]1[CH:1]([OH:2])[O:3]N1CC2=C1C2
bonds: broken O3–H4; formed C1–O3, O2–H4
barrier: 37 ± 1 kcal/mol
reaction energy: -9 ± 1 kcal/mol

* * *

reactant: N=CC(=[S:1])[O:2][NH:3][PH2:4]
product: N=CC([S:1][PH2:4]=[NH:3])=[O:2]
bonds: broken O2–N3; formed S1–P4
barrier: 25 ± 1 kcal/mol
reaction energy: -37 ± 1 kcal/mol

reactant: N=CC(=[S:1])[O:2][NH:3]P
product: N=CC([S:1][NH:3]P)=[O:2]
bonds: broken O2–N3; formed S1–N3
barrier: 34 ± 2 kcal/mol
reaction energy: -38 ± 1 kcal/mol

reactant: S=C(C=[NH:1])ON[PH2:2]
product: [S-]/C(=C/[NH2:1])O[NH+]=[PH:2]
bonds: broken P2–H3; formed N1–H3
barrier: 43 ± 2 kcal/mol
reaction energy: +21 ± 2 kcal/mol

reactant: N=C[C:1](O[NH:3]P)=[S:2]
product: N=C[C:1]1([SH:2])O[N:3]1P
bonds: broken N3–H4; formed C1–N3, S2–H4
barrier: 55 ± 1 kcal/mol
reaction energy: +15 ± 1 kcal/mol

* * *

reactant: CO[CH:1](C#[C:2]CF)[O:3][CH3:4]
product: CO[CH:1]=C=[CH:2]CF.[O:3]=[CH2:4]
bonds: broken C1–O3, C4–H5; formed C2–H5
barrier: 48 ± 1 kcal/mol
reaction energy: +11 ± 1 kcal/mol

reactant: CO[CH:2](C#[C:3]CF)[O:1]C
product: CO[CH:2]=C=[C:3](CF)[O:1]C
bonds: broken O1–C2; formed O1–C3
barrier: 60 ± 1 kcal/mol
reaction energy: 0 ± 1 kcal/mol

reactant: COC(OC)[C:1]#C[CH2:2][F:3]
product: COC(OC)[C:1](=C=[CH2:2])[F:3]
bonds: broken C2–F3; formed C1–F3
barrier: 70 ± 1 kcal/mol
reaction energy: +1 ± 1 kcal/mol

reactant: CO[CH:2](C#C[CH2:3]F)[O:1]C
product: CO[CH:2]=C=C=[CH:3]F.C[OH:1]
bonds: broken O1–C2, C3–H4; formed O1–H4
barrier: 72 ± 1 kcal/mol
reaction energy: +26 ± 1 kcal/mol

reactant: CO[CH:1](C#C[CH2:2][F:3])OC
product: CO[C:1](=C=C=[CH2:2])OC.[FH:3]
bonds: broken C1–H4, C2–F3; formed F3–H4
barrier: 76 ± 1 kcal/mol
reaction energy: +12 ± 1 kcal/mol

reactant: CO[CH:1](C#CCF)[O:2][CH3:3]
product: CO[C:1](C#CCF)=[O:2].[CH4:3]
bonds: broken C1–H4, O2–C3; formed C3–H4
barrier: 92 ± 2 kcal/mol
reaction energy: -18 ± 1 kcal/mol